[1,2] hydrogen shift, calculated barrier (gas phase, no zero-point energy; closed-shell steps only)

(barrier; kcal/mol)
C=N[C@@H]1COC[C@@H]1NC | C=NC1COC[C-]1[NH2+]C | 77.2 ± 0.6
C=C1CC=C(O)C1N=S | C=C1CC=C(O)/C1=[NH+]/[S-] | 33.3 ± 2.1
C=CC(=C)C#[N+][BH2-]C1(Cl)CCC1 | C=CC(=C)[C]NBC1(Cl)CCC1 | 58.0 ± 0.8
CCN1[C@@H]2CS[C@@]21C(C)(F)F | CC[NH+]1[C-]2CSC21C(C)(F)F | 63.4 ± 0.8
CC=C=C1NN=CS1 | CC=C=C1NN[C]S1 | 68.6 ± 0.6
NC1=[NH+]C(=O)C(N)[BH-]1Cl | N[C@@H]1NC(=O)[C@H](N)B1Cl | 25.2 ± 0.6
BrCPC1=NSNC1 | BrCPC1=N[SH]=NC1 | 72.0 ± 0.6
NC1NCC=C1C=O | NC1[NH+]=CC/C1=C\[O-] | 52.4 ± 0.6
N=C1C(CC=O)=CNCC1O | N=C1/C(=C/C[O-])C=[NH+]CC1O | 55.1 ± 0.8
CC1=N[C@@H]2C/C(=C/O)[C@H](C1)O2 | CC1=NC2C/C(=C/O)[C-](C1)[OH+]2 | 87.2 ± 0.8